Calculated reaction path (electronic energies, gas phase; from a machine-learned potential, ±0.5 kcal/mol)

NC1=C2CC12S → NC1=CCC1=S

11
reactant, positions in Å
N 0.7 -1.7 0.5
C 0.5 -0.5 -0.0
C 1.1 0.7 -0.2
C 0.2 1.2 -1.3
C -0.6 0.3 -0.4
S -2.0 0.8 0.6
H 1.5 -1.9 1.0
H -0.1 -2.2 1.0
H -0.1 2.3 -1.2
H 0.3 0.9 -2.3
H -1.6 0.0 1.7

11
transition state, 29 kcal/mol above the reactant
N 0.5 -1.9 0.5
C 0.3 -0.7 -0.1
C 0.7 0.6 0.1
C 0.1 1.2 -1.1
C -0.8 0.1 -0.5
S -1.8 0.7 0.8
H 1.2 -2.0 1.1
H -0.4 -2.4 0.6
H -0.3 2.2 -1.0
H 0.6 1.0 -2.1
H -0.2 1.0 1.2

11
product, -49 kcal/mol relative to the reactant
N 0.2 -1.7 0.9
C 0.2 -0.5 0.2
C 1.0 0.5 -0.2
C -0.1 1.3 -0.9
C -1.0 0.1 -0.4
S -2.6 -0.2 -0.5
H 0.9 -1.8 1.6
H -0.7 -2.0 1.2
H -0.3 2.2 -0.5
H 0.0 1.3 -2.0
H 2.1 0.6 -0.0

Changing bonds at start, saddle and product (Å; atoms numbered as listed): C3–C5 1.80, 1.68, 2.04; S6–H11 1.34, 1.69, 4.73; C3–H11 3.43, 1.47, 1.08